Isomers, calculated energies in kcal/mol (gas phase, no zero-point energy; best shapes found; ±0.6 kcal/mol)

isomer,energy
CC1(C)C=C(CBr)SC1,0
CC(C)=C(C)C(=S)CBr,17
C=C(SC)C(Br)=C(C)C,20
CSC(=C=C(C)C)CBr,30